Calculated reactions (gas phase, electronic energies; ±0.02 eV)

From C=C(C)C1(N)CC1=N
- C=C(C)C(=[NH2+])C(=C)[NH-]: Ea = 0.49 eV  (ring opening)
- C=C(C)C(C)(N)C#N: Ea = 3.27 eV